Calculated barriers (electronic energies, gas phase; closed-shell steps only)

reaction, barrier (kJ/mol)
CC1C[BH-]1[NH+](C)C(C)PN >> C=CC.CBNC(C)PN  291 ± 3
C=C(C)/C(C)=C/CCC >> CC1=C(C)CCCCC1  282 ± 9
C=C1C(=C)C(N)CC1=O >> C=C1C(=O)CC2[NH2+]C[C-]12  288 ± 3
C=C1C(=C)C(N)CC1=O >> C=C1C(=[NH2+])CC([O-])=C1C  330 ± 3
C=C1C(=C)C(N)CC1=O >> C=C(C=N)C(=C)C(C)=O  411 ± 3
C=C1C(=C)C(N)CC1=O >> CC1=C2CNC1CC2=O  472 ± 3
C=C1S[C@](C)(SC=N)[C@H]1OC >> C=C(S)C(OC)C(=C)SC=N  200 ± 9
C=C1S[C@](C)(SC=N)[C@H]1OC >> C=C(SC=N)S/C(C)=C/OC  237 ± 3
C=C1S[C@](C)(SC=N)[C@H]1OC >> C=C(S)C(OC)C(C)=S.[C-]#[NH+]  239 ± 3
C=C1S[C@](C)(SC=N)[C@H]1OC >> C#N.C=C1S[C@](C)(S)[C@H]1OC  256 ± 3